Calculated reaction energies (electronic energies, gas phase; products apart; closed-shell steps only)

**COOC(=O)CC(F)F**

| product | reaction energy (kcal/mol) |
|---|---|
| C=O.O=C(O)CC(F)F | -50 ± 1 |

**COOC(=O)CC1CCC1**

| product | reaction energy (kcal/mol) |
|---|---|
| C=O.O=C(O)CC1CCC1 | -50 ± 1 |

**C#CCCOOC(C)=O**

| product | reaction energy (kcal/mol) |
|---|---|
| C#CCC=O.CC(=O)O | -54 ± 1 |
| CC1(O)C=C=CCOO1 | 16 ± 1 |

**COOC(=O)CCCO**

| product | reaction energy (kcal/mol) |
|---|---|
| C=O.O=C(O)CCCO | -50 ± 1 |
| COOC1(O)CCCO1 | 3 ± 1 |
| C=CCC(=O)OOC.O | 14 ± 1 |
| COO/C(O)=C/CCO | 25 ± 1 |
| C=O.CCC(=O)OOC | 20 ± 1 |

**CC(=O)OOCB(O)O**

| product | reaction energy (kcal/mol) |
|---|---|
| C=O.CC(=O)OB(O)O | -76 ± 1 |
| CC(=O)OCOB(O)O | -93 ± 1 |
| CC(=O)O.O=CB(O)O | -52 ± 1 |

**CC(=O)OOCCCO**

| product | reaction energy (kcal/mol) |
|---|---|
| CC(=O)O.O=CCCO | -57 ± 1 |
| CC(=O)OCOCCO | -53 ± 1 |
| C=CCOOC(C)=O.O | 14 ± 1 |
| C=C(O)OOCCCO | 24 ± 1 |
| C=O.CCOOC(C)=O | 19 ± 1 |

**CC(=O)NCOOC(C)=O**

| product | reaction energy (kcal/mol) |
|---|---|
| CC1=NCOOC(C)(O)O1 | 21 ± 1 |
| C=NC(C)=O.CC(=O)OO | 28 ± 1 |
| CC(=O)N1COOC1(C)O | 10 ± 1 |
| C.CC(=O)OOCN=C=O | 20 ± 1 |

**COOC(=O)CCC(C)=O**

| product | reaction energy (kcal/mol) |
|---|---|
| C=O.CC(=O)CCC(=O)O | -50 ± 1 |
| COOC1(O)CC=C(C)O1 | 15 ± 1 |
| C=C1CCC(O)(OOC)O1 | 17 ± 1 |
| C=C(O)CCC(=O)OOC | 13 ± 1 |
| COOC(=O)C/C=C(/C)O | 9 ± 1 |
| COO/C(O)=C/CC(C)=O | 22 ± 1 |
| COOC1(O)CCC(=O)C1 | 6 ± 1 |

**COOC(=O)COc1ccccc1**

| product | reaction energy (kcal/mol) |
|---|---|
| C=O.O=C(O)COc1ccccc1 | -50 ± 1 |
| COOC(=O)C=O.c1ccccc1 | 13 ± 1 |

**CC(=O)OOCc1ccc(N)cc1**

| product | reaction energy (kcal/mol) |
|---|---|
| CC(=O)O.Nc1ccc(C=O)cc1 | -60 ± 1 |
| CC(=O)OC1(C[O-])C=CC(=[NH2+])C=C1 | 25 ± 2 |
| C[C@]12OOCC3=C[C@H]1C(N)=C[C@@H]3O2 | 67 ± 1 |
| CC(=O)OOCC1=CCC(=N)C=C1 | 27 ± 1 |

**CC(=O)OOCc1ccco1**

| product | reaction energy (kcal/mol) |
|---|---|
| CC(=O)O.O=Cc1ccco1 | -58 ± 1 |
| C=C(O)OOCc1ccco1 | 24 ± 1 |

**C=C(C)CC(=O)OOC**

| product | reaction energy (kcal/mol) |
|---|---|
| C=C(C)CC(=O)O.C=O | -50 ± 1 |
| COOC1C=C(C)CO1 | 12 ± 1 |